Loss of water, calculated (electronic energies, gas phase; products apart; closed-shell steps only; machine-learned potential)

barrier, reaction energy in kcal/mol
C=C(SC)/C(O)=C/CO → C=CC(=O)C(=C)SC.O: 30.9 ± 0.6, 6.1 ± 0.6
CC(=O)C(O)(O)NO → CC(=O)C(=O)NO.O: 38.7 ± 0.6, -0.1 ± 0.6
NN1C(=S)NCCN1O → NN1N=CCNC1=S.O: 47.5 ± 0.7, -22.9 ± 0.7
C=C(C)C1CC1(O)O → C=C(C)C1CC1=O.O: 52.5 ± 0.4, 19.8 ± 0.3
CCCC(O)(CSN=O)NP → CCC/C(CSN=O)=N\P.O: 57.2 ± 0.8, 12.3 ± 0.8
CSC(F)CCN(O)P → CSC(F)C/C=N/P.O: 60.6 ± 0.6, -25.0 ± 0.6
CCCC(O)(CSN=O)NP → CCC/C(=C/SN=O)NP.O: 64.4 ± 0.8, 12.1 ± 0.8
CCN[C@@]1(O)C[C@H]1C → CC/N=C1/CC1C.O: 64.6 ± 0.6, 21.6 ± 0.6
O[C@@H]1CCS[C@@]1(F)Br → FC1(Br)C=CCS1.O: 71.4 ± 0.6, 12.8 ± 0.6
C[C@@H](O)[C@@H]1CN[C@]1(S)CF → C=C[C@@H]1CN[C@]1(S)CF.O: 71.8 ± 0.7, 17.9 ± 0.7
CC1(C)CC(C)(O)C1=N → CC1=CC(C)(C)C1=N.O: 73.5 ± 0.6, 14.1 ± 0.6
CCC(O)(C=O)C(C)C → C/C=C(/C=O)C(C)C.O: 73.9 ± 0.4, 10.8 ± 0.4
OCC=C=C=NC1CO1 → C=C=C=C=NC1CO1.O: 74.2 ± 0.6, 15.9 ± 0.6
CC(O)(C#N)C(=N)O → C=C(C#N)C(=N)O.O: 77.1 ± 0.6, 9.3 ± 0.6
CCO/C(C)=C\C1(O)CC1 → CCO/C(C)=C\C1=CC1.O: 83.1 ± 0.4, 33.1 ± 0.4